Easiest reactions found, calculated (gas phase, electronic energies; products apart; closed-shell steps only; machine-learned potential)

{"reactant": "OCc1ccccc1", "reactions_kcal_mol": [{"product": "C1=CCC2(C=C1)CO2", "barrier": 81.0, "reaction_energy": 42.3, "error": 0.4}, {"product": "C=O.c1ccccc1", "barrier": 90.5, "reaction_energy": 19.4, "error": 0.3, "type": "loss of formaldehyde"}, {"product": "OC=C1C=CCC=C1", "barrier": 92.5, "reaction_energy": 23.1, "error": 0.3, "type": "[1,5] hydrogen shift"}, {"product": "C1=CC2(C=CC1)CO2", "barrier": 94.0, "reaction_energy": 41.5, "error": 0.5}]}

* * *

{"reactant": "OCC(F)F", "reactions_kcal_mol": [{"product": "F.FC1CO1", "barrier": 72.5, "reaction_energy": 28.5, "error": 0.4, "type": "loss of hydrogen fluoride"}, {"product": "F.O=CCF", "barrier": 74.1, "reaction_energy": 13.0, "error": 0.4, "type": "loss of hydrogen fluoride"}, {"product": "F.O/C=C\\F", "barrier": 74.9, "reaction_energy": 19.1, "error": 0.4, "type": "loss of hydrogen fluoride"}, {"product": "F.O/C=C/F", "barrier": 75.3, "reaction_energy": 23.4, "error": 0.3, "type": "loss of hydrogen fluoride"}, {"product": "C=C(F)F.O", "barrier": 86.5, "reaction_energy": 16.3, "error": 0.4, "type": "loss of water"}, {"product": "O=CC(F)F.[H][H]", "barrier": 98.0, "reaction_energy": 32.4, "error": 0.3, "type": "loss of hydrogen"}]}

* * *

{"reactant": "COc1ccc(CO)cc1", "reactions_kcal_mol": [{"product": "C=O.COc1ccccc1", "barrier": 87.5, "reaction_energy": 19.3, "error": 0.4, "type": "loss of formaldehyde"}]}

* * *

{"reactant": "C[Si](C)(C)CO", "reactions_kcal_mol": [{"product": "C.C[Si]1(C)CO1", "barrier": 67.2, "reaction_energy": 13.2, "error": 0.4, "type": "loss of methane"}, {"product": "CC[Si](C)(C)O", "barrier": 69.0, "reaction_energy": -38.6, "error": 0.5}, {"product": "CO[Si](C)(C)C", "barrier": 77.0, "reaction_energy": -28.3, "error": 0.4}, {"product": "C[Si]1(C)CC1.O", "barrier": 89.4, "reaction_energy": 26.2, "error": 2.0, "type": "loss of water"}, {"product": "C=[Si](C)C.CO", "barrier": 91.2, "reaction_energy": 50.0, "error": 0.5, "type": "loss of methanol"}, {"product": "C[Si](C)(C)C=O.[H][H]", "barrier": 93.3, "reaction_energy": 28.9, "error": 0.5, "type": "loss of hydrogen"}, {"product": "C.C=[Si](C)CO", "barrier": 93.5, "reaction_energy": 52.6, "error": 0.5, "type": "loss of methane"}, {"product": "C.C[Si](C)=CO", "barrier": 96.5, "reaction_energy": 51.2, "error": 0.5, "type": "loss of methane"}]}

* * *

{"reactant": "OCc1ccc(Cl)cc1", "reactions_kcal_mol": [{"product": "C=O.Clc1ccccc1", "barrier": 91.0, "reaction_energy": 19.2, "error": 0.7, "type": "loss of formaldehyde"}, {"product": "OC=C1C=CC(Cl)C=C1", "barrier": 94.9, "reaction_energy": 21.5, "error": 0.6, "type": "[1,5] hydrogen shift"}, {"product": "Cl[C@H]1C=C[C@]2(C=C1)CO2", "barrier": 96.1, "reaction_energy": 41.5, "error": 0.7}]}

* * *

{"reactant": "CC(C)(C)CO", "reactions_kcal_mol": [{"product": "CC(C)(C)C=O.[H][H]", "barrier": 89.8, "reaction_energy": 23.9, "error": 0.3, "type": "loss of hydrogen"}, {"product": "C=O.CC(C)C", "barrier": 92.3, "reaction_energy": 20.2, "error": 0.3, "type": "loss of formaldehyde"}, {"product": "C.C=C(C)CO", "barrier": 93.2, "reaction_energy": 21.5, "error": 2.0, "type": "loss of methane"}, {"product": "CCC(C)(C)O", "barrier": 100.0, "reaction_energy": -3.2, "error": 0.3}, {"product": "CC1(C)COC1.[H][H]", "barrier": 126.7, "reaction_energy": 46.8, "error": 0.3, "type": "loss of hydrogen"}, {"product": "CC(C)C(C)O", "barrier": 127.2, "reaction_energy": -0.8, "error": 0.3}]}

* * *

{"reactant": "CP(C)CO", "reactions_kcal_mol": [{"product": "C=P(C)(C)O", "barrier": 68.5, "reaction_energy": -6.0, "error": 2.0, "type": "[1,2] shift of a group"}, {"product": "C.CP1CO1", "barrier": 85.6, "reaction_energy": 17.2, "error": 0.4, "type": "loss of methane"}, {"product": "CP(C)C=O.[H][H]", "barrier": 93.9, "reaction_energy": 25.0, "error": 0.4, "type": "loss of hydrogen"}]}

* * *

{"reactant": "N#Cc1ccc(CO)cc1", "reactions_kcal_mol": [{"product": "N#CC1C=CC(=CO)C=C1", "barrier": 92.9, "reaction_energy": 26.0, "error": 0.7, "type": "[1,5] hydrogen shift"}, {"product": "C=O.N#Cc1ccccc1", "barrier": 92.9, "reaction_energy": 19.1, "error": 0.7, "type": "loss of formaldehyde"}]}